Calculated reactions (gas phase, electronic energies; relative to separate molecules; products apart, ions in contact; closed-shell steps only)

reactant: C1O[CH2:3]SS1.CP(Br)/[N:2]=[CH:1]/C
product: CP(Br)[NH:2][C@@H:1](C)[C@H:3]1OCSS1
bonds: broken C3–H4; formed C1–C3, N2–H4
barrier: 335 ± 3 kJ/mol
reaction energy: -102 ± 3 kJ/mol

* * *

reactant: CC(F)[C:1]1([NH2:2])C[CH2:3]1
product: CC(F)[C:1](C[CH3:3])=[NH:2]
bonds: broken C1–C3, N2–H4; formed C3–H4
barrier: 279 ± 2 kJ/mol
reaction energy: -45 ± 2 kJ/mol

reactant: CC(F)[C:1]1(N)[CH2:2][CH2:3]1
product: CC(F)/[C:1](N)=[CH:3]\[CH3:2]
bonds: broken C1–C2, C3–H4; formed C2–H4
barrier: 293 ± 2 kJ/mol
reaction energy: -36 ± 2 kJ/mol

reactant: CC(F)[C:1]1(N)[CH2:2][CH2:3]1
product: C[C@H](F)[C@H:1](N)[CH:3]=[CH2:2]
bonds: broken C1–C2, C3–H4; formed C1–H4
barrier: 293 ± 2 kJ/mol
reaction energy: -15 ± 2 kJ/mol

reactant: C[CH:1](F)[C:2]1(N)C[CH2:3]1
product: C/[C:1](F)=[C:2](\N)C[CH3:3]
bonds: broken C1–H4, C2–C3; formed C3–H4
barrier: 297 ± 9 kJ/mol
reaction energy: -28 ± 2 kJ/mol

reactant: CC(F)C1([NH2:1])C[CH2:2]1
product: C[C@H](F)[C@@]1([NH3+:1])C[CH-:2]1
bonds: broken C2–H3; formed N1–H3
barrier: 328 ± 2 kJ/mol
reaction energy: 294 ± 2 kJ/mol

* * *

reactant: C[C@@H]1[C@@](C)(CC(N)N)[CH2:3][CH2:2][NH:1]1
product: CC(C(C)(CC(N)N)[CH3:3])[N:1]=[CH2:2]
bonds: broken N1–H4, C2–C3; formed C3–H4
barrier: 440 ± 3 kJ/mol
reaction energy: 49 ± 3 kJ/mol

* * *

reactant: CCC1=[CH:1]CN([CH3:2])CC1=O
product: CCC1=C([O-])C[N+](=[CH2:2])C[CH2:1]1
bonds: broken C2–H3; formed C1–H3
barrier: 257 ± 9 kJ/mol
reaction energy: 189 ± 3 kJ/mol

reactant: CCC1=C[CH2:1][N:2](C)[CH2:3][C:4]1=O
product: CCC(C=[CH2:1])=[C:4]=O.C[N:2]=[CH2:3]
bonds: broken C1–N2, C3–C4
barrier: 303 ± 3 kJ/mol
reaction energy: 179 ± 3 kJ/mol

reactant: CN1CC(=O)[C:2](C[CH3:1])=[CH:3]C1
product: CN1CC(=O)[C:2]2(C[CH2:1]2)[CH2:3]C1
bonds: broken C1–H4; formed C1–C2, C3–H4
barrier: 346 ± 9 kJ/mol
reaction energy: 38 ± 3 kJ/mol

* * *

reactant: CC(N)(Cl)[CH:3]=[CH2:2].N=c1occn1[OH:1]
product: C[C@](N)(Cl)[C@@H:3]([O:1]n1ccoc1=N)[CH3:2]
bonds: broken O1–H4; formed O1–C3, H4–C2
barrier: 176 ± 4 kJ/mol
reaction energy: -79 ± 4 kJ/mol

reactant: CC(N)(Cl)[CH:3]=[CH2:2].N=c1occn1[OH:1]
product: CC(N)(Cl)[CH2:3][CH2:2][O:1]n1ccoc1=N
bonds: broken O1–H4; formed O1–C2, H4–C3
barrier: 227 ± 4 kJ/mol
reaction energy: -67 ± 4 kJ/mol

* * *

reactant: COCO/C(C)=[NH+:1]\C[NH2:2]
product: COCO/C(C)=[N:1]\C[NH3+:2]
bonds: broken N1–H3; formed N2–H3
barrier: 122 ± 3 kJ/mol
reaction energy: 38 ± 3 kJ/mol

reactant: C/C(=[NH+]/CN)[O:1][CH2:2][O:3][CH3:4]
product: C/C(=[NH+]/CN)[O:1][CH3:4].[CH2:2]=[O:3]
bonds: broken O1–C2, O3–C4; formed O1–C4
barrier: 300 ± 3 kJ/mol
reaction energy: 27 ± 3 kJ/mol

reactant: C/C([O:1][CH2:3][O:4][CH3:5])=[NH+:2]/CN
product: CC(=[O:1])[NH+:2](CN)[CH3:5].[CH2:3]=[O:4]
bonds: broken O1–C3, O4–C5; formed N2–C5
barrier: 339 ± 3 kJ/mol
reaction energy: 48 ± 3 kJ/mol

reactant: COCO/[C:2]([CH3:1])=[NH+:3]\[CH2:4]N
product: COCO[C:2]#[N:3].[CH4:1].[NH2+]=[CH2:4]
bonds: broken C1–C2, N3–C4, N3–H5; formed C1–H5
barrier: 441 ± 3 kJ/mol
reaction energy: 193 ± 3 kJ/mol

* * *

reactant: NC(=[CH2:1])[O:2][C:3]1([NH2:4])CC1
product: C1C[C:3]1=[NH:4].NC([CH3:1])=[O:2]
bonds: broken O2–C3, N4–H5; formed C1–H5
barrier: 153 ± 2 kJ/mol
reaction energy: 16 ± 2 kJ/mol

reactant: NC(=[CH2:1])[O:2][C:3]1(N)C[CH2:4]1
product: NC([CH3:1])=[O:2].N[C:3]1=[CH:4]C1
bonds: broken O2–C3, C4–H5; formed C1–H5
barrier: 199 ± 2 kJ/mol
reaction energy: 71 ± 2 kJ/mol

reactant: C=C(N)[O:1][C:2]1([NH2:3])CC1
product: C1C[C:2]1=[NH:3].C=C(N)[OH:1]
bonds: broken O1–C2, N3–H4; formed O1–H4
barrier: 224 ± 2 kJ/mol
reaction energy: 115 ± 2 kJ/mol

reactant: NC1(OC(=[CH2:1])[NH2:2])CC1
product: NC1(OC([CH3:1])=[NH:2])CC1
bonds: broken N2–H3; formed C1–H3
barrier: 252 ± 2 kJ/mol
reaction energy: -51 ± 2 kJ/mol

reactant: C=[C:1]([NH2:2])[O:3]C1(N)CC1
product: C=[C:1]=[NH:2].NC1([OH:3])CC1
bonds: broken C1–O3, N2–H4; formed O3–H4
barrier: 275 ± 2 kJ/mol
reaction energy: 112 ± 2 kJ/mol

* * *

reactant: COC(=O)[CH:2]=[CH2:1].NC(C(Cl)=[CH2:4])=[CH2:3]
product: COC(=O)[CH:2]1[CH2:1][CH2:3]C(N)=C(Cl)[CH2:4]1
bonds: formed C1–C3, C2–C4
barrier: 57 ± 4 kJ/mol
reaction energy: -203 ± 4 kJ/mol

reactant: C=C[C:1](OC)=[O:2].NC(C(Cl)=[CH2:4])=[CH2:3]
product: C=C[C:1]1(OC)[O:2][CH2:3]C(N)=C(Cl)[CH2:4]1
bonds: formed C1–C4, O2–C3
barrier: 168 ± 4 kJ/mol
reaction energy: -37 ± 4 kJ/mol

reactant: C=C(Cl)C(=C)[NH2:3].C=C[C:1](OC)=[O:2]
product: C=C[C:1](OC)([OH:2])[NH:3]C(=C)C(=C)Cl
bonds: broken N3–H4; formed C1–N3, O2–H4
barrier: 202 ± 4 kJ/mol
reaction energy: 34 ± 4 kJ/mol

* * *

reactant: C/C(C#[C:1]S)=C(\CCl)C(C)[NH2:2]
product: CC1=C(CCl)C(C)[NH2+:2][C:1](S)=[C-]1
bonds: formed C1–N2
barrier: 123 ± 3 kJ/mol
reaction energy: 117 ± 3 kJ/mol

reactant: C/C(=C(\CCl)C(C)[NH2:2])[C:1]#CS
product: CC1=C(CCl)[C@H](C)[NH:2][C@@H:1]1[C]S
bonds: broken N2–H3; formed C1–N2, C1–H3
barrier: 266 ± 3 kJ/mol
reaction energy: 61 ± 3 kJ/mol

reactant: C/C(C#[C:1]S)=[C:2](\CCl)C(C)[NH2:3]
product: CC(=C=[CH:1]S)[C@:2]1(CCl)[C@H](C)[NH:3]1
bonds: broken N3–H4; formed C1–H4, C2–N3
barrier: 267 ± 9 kJ/mol
reaction energy: 27 ± 3 kJ/mol

* * *

reactant: CC1NC([PH2:1])=[N:2]CO1
product: CC1NC(=[PH:1])[NH:2]CO1
bonds: broken P1–H3; formed N2–H3
barrier: 163 ± 2 kJ/mol
reaction energy: 15 ± 2 kJ/mol

reactant: C[CH:1]1[NH:2]C(P)=N[CH2:3][O:4]1
product: C[CH:1]=[O:4].PC(N=[CH2:3])=[NH:2]
bonds: broken C1–N2, C3–O4
barrier: 174 ± 2 kJ/mol
reaction energy: 130 ± 2 kJ/mol

reactant: C[CH:1]1[NH:2]C(P)=NC[O:3]1
product: C/[CH:1]=[N:2]/C(P)=N\C[OH:3]
bonds: broken C1–O3, N2–H4; formed O3–H4
barrier: 262 ± 3 kJ/mol
reaction energy: 68 ± 2 kJ/mol

reactant: PC1=NC[O:3][CH:2]([CH3:1])N1
product: P/C(=N/C[OH:3])N[CH:2]=[CH2:1]
bonds: broken C1–H4, C2–O3; formed O3–H4
barrier: 305 ± 2 kJ/mol
reaction energy: 85 ± 2 kJ/mol

* * *

reactant: CC(N=C(O)[OH:2])=[CH2:1]
product: CC(=NC(O)=[O:2])[CH3:1]
bonds: broken O2–H3; formed C1–H3
barrier: 82 ± 2 kJ/mol
reaction energy: -63 ± 2 kJ/mol

reactant: C=C(C)[N:1]=C(O)[OH:2]
product: C=C(C)[NH:1]C(O)=[O:2]
bonds: broken O2–H3; formed N1–H3
barrier: 141 ± 2 kJ/mol
reaction energy: -74 ± 2 kJ/mol

reactant: CC(N=[C:2](O)O)=[CH2:1]
product: CC1=N[C:2](O)(O)[CH2:1]1
bonds: formed C1–C2
barrier: 203 ± 2 kJ/mol
reaction energy: 58 ± 2 kJ/mol

reactant: C=C(C)N=[C:1]([OH:2])[OH:3]
product: C=C(C)N=[C:1]=[O:2].[OH2:3]
bonds: broken C1–O3, O2–H4; formed O3–H4
barrier: 215 ± 2 kJ/mol
reaction energy: 17 ± 2 kJ/mol

reactant: C=[C:1](N=C(O)[OH:3])[CH3:2]
product: C=[C:1]=NC(O)=[O:3].[CH4:2]
bonds: broken C1–C2, O3–H4; formed C2–H4
barrier: 278 ± 2 kJ/mol
reaction energy: 85 ± 2 kJ/mol

* * *

reactant: C/C(CO)=N\[PH2:2].OC(Br)[C:1](=S)Br
product: CC(CO)=[N+]=[PH2:2][C@:1]([S-])(Br)[C@H](O)Br
bonds: formed C1–P2
barrier: 43 ± 4 kJ/mol
reaction energy: -31 ± 4 kJ/mol

reactant: OC(Br)[C:1](Br)=[S:2].OC/C([CH3:3])=[N:4]/P
product: OCC(=[CH2:3])[N:4](P)[C@:1](Br)([C@H](O)Br)[SH:2]
bonds: broken C3–H5; formed C1–N4, S2–H5
barrier: 166 ± 4 kJ/mol
reaction energy: -1 ± 4 kJ/mol